Calculated reaction energies (gas phase, no zero-point energy; reactants and products apart; from a machine-learned potential)

reactant: CC1=NCN(C(=N)N)C1
product: CC1=NC[NH+](C(=N)[NH-])C1
reaction energy: 128 ± 3 kJ/mol

reactant: CC1=NCN(C(=N)N)C1
product: CC1=NCNC1.N#CN
reaction energy: 99 ± 3 kJ/mol

reactant: CC1=NCN(C(=N)N)C1
product: C=NC(C)/C=N/C(=N)N
reaction energy: 88 ± 3 kJ/mol

reactant: CC1=NCN(C(=N)N)C1
product: CC1=NCN(C#N)C1.N
reaction energy: 82 ± 3 kJ/mol

reactant: CC1=NCN(C(=N)N)C1
product: C=NC1(C)CN=C(N)N1
reaction energy: 19 ± 3 kJ/mol

reactant: CC1=NCN(C(=N)N)C1
product: CC12CN(CN1)C(=N)N2
reaction energy: 52 ± 3 kJ/mol

reactant: CC1=NCN(C(=N)N)C1
product: C=N/C(C)=C\NC(=N)N
reaction energy: 51 ± 3 kJ/mol

reactant: CP(C)[C@H]1C=C[C@H](P(C)C)C=C1
product: C=PC.CP(C)C1C=CC=CC1
reaction energy: 134 ± 4 kJ/mol

reactant: C#CC[C@H]1C=C[C@@H](C#N)C=C1
product: C=C=C[C@@H]1C=CC=C[C@@H]1C#N
reaction energy: -7 ± 3 kJ/mol

reactant: C#C/C(=C(\C)CC)C(C)(C)O
product: C=C=C=C(C)CC.CC(C)=O
reaction energy: 64 ± 2 kJ/mol

reactant: C#C/C(=C(\C)CC)C(C)(C)O
product: C#CC(=C(C)C)/C(C)=C\C.O
reaction energy: 36 ± 2 kJ/mol

reactant: C#C/C(=C(\C)CC)C(C)(C)O
product: C.C#CC(=C(/C)O)/C(C)=C/C
reaction energy: 45 ± 2 kJ/mol

reactant: C#C/C(=C(\C)CC)C(C)(C)O
product: C#CC(C(=C)CC)=C(C)C.O
reaction energy: 48 ± 2 kJ/mol

reactant: C#C/C(=C(\C)CC)C(C)(C)O
product: C.C#C/C(C(C)=O)=C(\C)CC
reaction energy: 15 ± 2 kJ/mol

reactant: C=C(N[C@@H](C)N)[C@@H](C)N
product: CC(=N)C(C)N.CC=N
reaction energy: 53 ± 3 kJ/mol

reactant: C=C(N[C@@H](C)N)[C@@H](C)N
product: C=C(N)C(C)N.CC=N
reaction energy: 60 ± 3 kJ/mol

reactant: C/N=c1\oc(Cl)cs1.OC1=COCP1
product: C/N=C1\O[C@@](Cl)([C@@H]2OCPC2=O)CS1
reaction energy: -157 ± 4 kJ/mol

reactant: C/N=c1\oc(Cl)cs1.OC1=COCP1
product: C=N[C@@]1([C@@H]2OCP[C@H]2O)OC(Cl)=CS1
reaction energy: -53 ± 4 kJ/mol

reactant: C/N=c1\oc(Cl)cs1.OC1=COCP1
product: C=N[C@@]1([C@]2(O)COCP2)OC(Cl)=CS1
reaction energy: -58 ± 4 kJ/mol